Easiest reactions found, calculated (gas phase, electronic energies; reactants and products apart; closed-shell steps only; machine-learned potential)

reaction, reaction energy, barrier (kJ/mol)
C/C=C(\CC)C(C)CCl -> C=C(C)/C(=C/C)CC.Cl | 59 ± 3 | 246 ± 3
C/C=C(\CC)C(C)CCl -> C[C@@H](CCl)C1[C@H](C)[C@H]1C | 21 ± 3 | 322 ± 3
C/C=C(\CC)C(C)CCl -> C.C=CC(=C)C(C)CCl | 80 ± 3 | 347 ± 3
C=CNN(C#CC)CC -> CCN1[C][C@@]2(C)C[C@H]2N1 | -23 ± 3 | 99 ± 3
C=CNN(C#CC)CC -> CCN=C=C(C)CC=N | -172 ± 3 | 102 ± 3
C=CNN(C#CC)CC -> C=C=N.CC=C=NCC | -48 ± 3 | 181 ± 3
C=CNN(C#CC)CC -> CCN=C=C(C)C1CN1 | -106 ± 3 | 201 ± 3
C1=CSCCC1.C1OC12CP2 -> C1CC[C@@H](P2C[C@]23CO3)SC1 | -108 ± 3 | 169 ± 9
NC1=C2C(S)N2N1.SC1(S)CNC1 -> NC1=[NH+][N-][C@@H](S)[C@]12CC(S)(S)CN2 | -409 ± 4 | 172 ± 4
C/C=C/C(C)(CC)OC -> C=C.CC/C=C(\C)OC | 99 ± 2 | 261 ± 2
C/C=C/C(C)(CC)OC -> C/C=C/C(C)=C/C.CO | 52 ± 2 | 276 ± 2
C/C=C/C(C)(CC)OC -> CCC(=O)C(C)C(C)C | -106 ± 2 | 358 ± 2
C=CC(=N)C#N.CNC(F)CCl -> C=C[C@@](N)(C#N)N(C)[C@@H](F)CCl | -36 ± 4 | 220 ± 4
C=CC(=N)C#N.CNC(F)CCl -> C[C@@H](C(=N)C#N)N(C)[C@H](F)CCl | -60 ± 4 | 261 ± 4
CC(=C=O)C1(C)CC1 -> CC1=C(C)C(=O)CC1 | -165 ± 1 | 192 ± 2
CC(=C=O)C1(C)CC1 -> CC1(C=O)CC12CC2 | 43 ± 1 | 249 ± 8
CC(=C=O)C1(C)CC1 -> C=C1CC1.CC#CO | 279 ± 1 | 348 ± 1
BN(C)C(O)C#CC=N -> BNC.N=CC#CC=O | 55 ± 3 | 252 ± 3
BN(C)C(O)C#CC=N -> BN=C.N=CC=C=CO | 103 ± 3 | 252 ± 3
BN(C)C(O)C#CC=N -> BN(C)C=O.C#CC=N | 8 ± 3 | 254 ± 3
BN(C)C(O)C#CC=N -> BN(C)C1OC1=C=CN | 72 ± 3 | 302 ± 3
BN(C)C(O)C#CC=N -> BN(C)C1O/C1=C/C=N | -9 ± 3 | 321 ± 3
NCOC(C=O)C1CCC1 -> O[C@@H]1NCO[C@@H]1C1CCC1 | -22 ± 3 | 142 ± 3
NCOC(C=O)C1CCC1 -> C=N.O=CC(O)C1CCC1 | 66 ± 3 | 217 ± 3
NCOC(C=O)C1CCC1 -> C=N.C=O.O=CC1CCC1 | 162 ± 3 | 338 ± 3
CCSC1(N)CCO1 -> C=C(N)SCC.C=O | 57 ± 2 | 149 ± 2
CCSC1(N)CCO1 -> CCS.N=C1CCO1 | 46 ± 2 | 190 ± 2
CCSC1(N)CCO1 -> C=C.CCSC(N)=O | -52 ± 2 | 221 ± 2
CCSC1(N)CCO1 -> CCOCCC(N)=S | -72 ± 2 | 295 ± 2
CSC(CN)CCO -> C=C(CCO)SC.N | 44 ± 2 | 275 ± 2
CSC(CN)CCO -> C=CC(CN)SC.O | 48 ± 2 | 301 ± 2
CSC(CN)CCO -> CS.NC/C=C\CO | 107 ± 2 | 317 ± 2
CSC(CN)CCO -> CNCC(S)CCO | 16 ± 2 | 323 ± 2
CSC(CN)CCO -> C=O.CSC(C)CN | 76 ± 2 | 404 ± 2
CSC(CN)CCO -> C=N.CSCCCO | 95 ± 2 | 438 ± 2
CCCC/C(=C/O)CS -> CCCCC(C=O)CS | -27 ± 3 | 182 ± 3